Substituent effects on [R]C(Cl)CCC[O-] ([1,5] hydrogen shift), calculated (gas phase, no zero-point energy; lowest routes found; machine-learned potential)

R = methylsulfonyl: CS(=O)(=O)C(Cl)CCC[O-] → CS(=O)([O-])=C(Cl)CCCO

| R | barrier (kJ/mol) | reaction energy (kJ/mol) |
|---|---|---|
| cyano | 5 ± 2 | -24 ± 2 |
| dihydroxyboryl | 7 ± 3 | -29 ± 3 |
| formyl | 10 ± 2 | -45 ± 2 |
| trifluoromethyl | 13 ± 3 | -8 ± 3 |
| ethynyl | 13 ± 2 | -10 ± 2 |
| methoxycarbonyl | 18 ± 3 | -73 ± 3 |
| propynyl | 21 ± 3 | 3 ± 3 |
| trifluoromethoxy | 22 ± 3 | 3 ± 3 |
| vinyl | 23 ± 2 | -2 ± 2 |
| chloro | 23 ± 2 | 8 ± 2 |
| difluoromethyl | 24 ± 3 | 8 ± 3 |
| methylsulfinyl | 25 ± 3 | 4 ± 3 |
| methylsulfonyl | 25 ± 3 | 4 ± 3 |
| methylthio | 29 ± 2 | 18 ± 2 |
| 4-cyanophenyl | 29 ± 4 | -27 ± 4 |
| acetyl | 30 ± 3 | -20 ± 3 |
| 2-furyl | 31 ± 3 | 9 ± 3 |
| silyl | 32 ± 2 | 10 ± 2 |
| isopropenyl | 33 ± 3 | 12 ± 3 |
| 2-thienyl | 33 ± 3 | 3 ± 3 |
| bromo | 35 ± 2 | 0 ± 2 |
| oxiranyl | 37 ± 3 | 26 ± 3 |
| fluoromethyl | 38 ± 2 | 23 ± 2 |
| 4-methoxyphenyl | 39 ± 4 | 15 ± 4 |
| acetoxy | 40 ± 3 | 27 ± 3 |
| fluoro | 41 ± 2 | 32 ± 2 |
| 4-(trifluoromethyl)phenyl | 43 ± 5 | -15 ± 5 |
| phenyl | 44 ± 4 | 12 ± 4 |
| acetamido | 47 ± 3 | 23 ± 3 |
| chloromethyl | 48 ± 2 | 34 ± 2 |
| 4-fluorophenyl | 48 ± 4 | 19 ± 4 |
| propargyl | 49 ± 3 | 43 ± 3 |
| methoxy | 49 ± 2 | 42 ± 2 |
| tert-butyl | 50 ± 3 | 47 ± 3 |
| cyanomethyl | 51 ± 3 | 43 ± 3 |
| 4-aminophenyl | 52 ± 4 | 26 ± 4 |
| hydroxy | 52 ± 2 | 41 ± 2 |
| cyclopropyl | 54 ± 3 | 50 ± 3 |
| H | 57 ± 2 | 55 ± 2 |
| methyl | 57 ± 2 | 53 ± 2 |
| isopropyl | 59 ± 3 | 52 ± 3 |
| 4-methylphenyl | 60 ± 4 | 22 ± 4 |
| dimethylamino | 62 ± 3 | 53 ± 3 |
| phenoxy | 63 ± 4 | 42 ± 4 |
| aminomethyl | 65 ± 2 | 41 ± 2 |
| methoxymethyl | 65 ± 3 | 49 ± 3 |
| 4-pyridyl | 71 ± 4 | -18 ± 4 |
| 2-hydroxyethyl | 118 ± 3 | 116 ± 3 |